Calculated reactions, lowest barriers found (electronic energies, gas phase; relative to separate molecules; machine-learned potential, ±0.7 kcal/mol)

**C=P(C)(C)C.COCC=N**

| product | barrier (kcal/mol) | reaction energy (kcal/mol) | kind |
|---|---|---|---|
| COC/C=N/P(C)(C)(C)C | 15.4 | -7.8 | addition |
| CO/C=C/NP(C)(C)(C)C | 22.1 | -7.8 | addition |
| C=CNCP(C)(C)(C)OC | 38.6 | -22.8 |  |
| COP(C)(C)(C)CCC=N | 55.7 | -28.2 |  |